Substituent effects on [R]C=N with 2-methoxybutadiene ([4+2] cycloaddition), calculated (gas phase, electronic energies; relative to separate molecules; lowest routes found; ±3 kJ/mol)

R = fluoro: C=CC(=C)OC.N=CF → COC1=CCNC(F)C1

barrier, kJ/mol
C=CC(=C)OC.N=CCl → COC1=CCNC(Cl)C1: 107
C=CC(=C)OC.N=CCCO → COC1=CCNC(CCO)C1: 121
C#CCC=N.C=CC(=C)OC → C#CCC1CC(OC)=CCN1: 102
C=CC(=C)OC.N=CBr → COC1=CCNC(Br)C1: 108
C=CC(=C)OC.N=CC(F)(F)F → COC1=CCNC(C(F)(F)F)C1: 81
C#CC=N.C=CC(=C)OC → C#CC1CC(OC)=CCN1: 108
C=CC(=C)OC.N=CF → COC1=CCNC(F)C1: 114
C=CC(=C)OC.C=N → COC1=CCNCC1: 107
C=CC(=C)OC.N=CCC(=O)O → COC1=CCNC(CC(=O)O)C1: 99
C=CC(=C)OC.N=CCF → COC1=CCNC(CF)C1: 97
C=CC(=C)OC.N=CC1CC1 → COC1=CCNC(C2CC2)C1: 112